Loss of carbon monoxide, calculated barrier and reaction energy (electronic energies, gas phase; products apart; closed-shell steps only; ±3 kJ/mol)

barrier, reaction energy in kJ/mol
N=C(S)/N=C/C=O → [C-]#[O+].[CH]NC(=N)S: 269, 170
CC#C/C(C=O)=N/[SiH2]C → CC=C=C=N[SiH2]C.[C-]#[O+]: 173, 8
CCOC(Br)(CC)SC(=O)Cl → CCOC(Br)(CC)SCl.[C-]#[O+]: 270, 55
COC(F)(OC=O)C1=NC1 → COC(O)(F)C1=NC1.[C-]#[O+]: 232, 10
C[C@@H](O)C(=O)[Si@](C)(N)CO → C[C@@H](O)[Si@](C)(N)CO.[C-]#[O+]: 222, 25
N[C@@H]1NC[C@@H](O)C1=O → NCNCC=O.[C-]#[O+]: 335, 52